Calculated reactions and barriers (electronic energies, gas phase; relative to separate molecules; products apart, ions in contact; closed-shell steps only; from a machine-learned potential, ±3 kJ/mol)

C1C([OH:1])=[N:2]1.C=C1C(S)[C:3]1=[NH:4]>>C=C1[C@@H](S)[C@:3]1([N:2]1CC1=[O:1])[NH2:4]
broken O1–H5; formed N2–C3, H5–N4
activation energy 33 kJ/mol; ΔE = -157 kJ/mol

C1C([OH:1])=[N:2]1.N=C1C(=[CH2:3])[CH:4]1S>>C1C(=[O:1])[NH:2]1.N=C1C([CH3:3])=[C:4]1S
broken O1–H5, C4–H6; formed N2–H6, H5–C3
activation energy 116 kJ/mol; ΔE = -76 kJ/mol

C1C([OH:1])=[N:2]1.C=C1C(=N)C1S>>C1C(=[O:1])[NH:2]1.C=C1C(=N)C1S
broken O1–H3; formed N2–H3
activation energy 166 kJ/mol; ΔE = -33 kJ/mol

C1=C[C:1](=[O:2])CO1.Cl[CH:4](C1=NC1)[F:3]>>Cl[C@H:4](C1=NC1)[O:2][C@:1]1([F:3])C=COC1
broken F3–C4; formed C1–F3, O2–C4
activation energy 300 kJ/mol; ΔE = -22 kJ/mol

C=C[C:2]1=[NH+]C=C[CH:1]1[C:3](C)(C)C>>C=C[C:2]1([C:3](C)(C)C)[NH+]=CC=[CH:1]1
broken C1–C3; formed C2–C3
activation energy 103 kJ/mol; ΔE = 14 kJ/mol

C=CC1=[NH+]C=C[CH:1]1[C:3](C)(C)[CH3:2]>>C=CC1=[NH+]C=C[C:1]1=[C:3](C)C.[CH4:2]
broken C1–H4, C2–C3; formed H4–C2
activation energy 243 kJ/mol; ΔE = 16 kJ/mol

C=[CH:2]C1=[NH+]C=[CH:1]C1[C:3](C)(C)[CH3:4]>>C=[C:2]=C1[NH+]=C[C@H:1]2[C@@H]1[C:3]2(C)C.[CH4:4]
broken C2–H5, C3–C4; formed C1–C3, H5–C4
activation energy 383 kJ/mol; ΔE = 166 kJ/mol

CC[C@H]1[C@@H](N)[C@]12N[CH2:1][O:2]2>>CC[C@H]1[C@@H](N)[C@@]1([NH+]=[CH2:1])[O-:2]
broken C1–O2
activation energy 154 kJ/mol; ΔE = 35 kJ/mol

CC[C@H]1[C@@H](N)[C@:1]12[NH:2][CH2:3][O:4]2>>CC[C@H]1[C@@H](N)[C:1]1=[O:4].[NH:2]=[CH2:3]
broken C1–N2, C3–O4
activation energy 165 kJ/mol; ΔE = 43 kJ/mol

CC[C@H]1[C@@H:1](N)[C@@:2]12OC[NH:3]2>>CCC1[C:1](N)=[C:2]1OC[NH2:3]
broken C1–H4, C2–N3; formed N3–H4
activation energy 348 kJ/mol; ΔE = 41 kJ/mol

C/C(=C/[CH2:1][Cl:2])[CH:3](C)N>>C/C(C=[CH2:1])=[C:3](\C)N.[ClH:2]
broken C1–Cl2, C3–H4; formed Cl2–H4
activation energy 181 kJ/mol; ΔE = 39 kJ/mol

CC(N)/[C:1](C)=C\[CH2:2][Cl:3]>>C[C@H](N)[C@@:1](C)(C=[CH2:2])[Cl:3]
broken C2–Cl3; formed C1–Cl3
activation energy 192 kJ/mol; ΔE = -8 kJ/mol

CC(N)/C(=C\[CH2:2][Cl:3])[CH3:1]>>CC(N)C(C=[CH2:2])=[CH2:1].[ClH:3]
broken C1–H4, C2–Cl3; formed Cl3–H4
activation energy 222 kJ/mol; ΔE = 65 kJ/mol

C/C(=C/[CH2:1]Cl)[CH:2](C)[NH2:3]>>CC(/C=[CH:1]/Cl)=[CH:2]\C.[NH3:3]
broken C1–H4, C2–N3; formed N3–H4
activation energy 228 kJ/mol; ΔE = 44 kJ/mol

CC(/[C:1](C)=[CH:2]\CCl)[NH2:3]>>C[C@H]1[C@:1](C)([CH2:2]CCl)[NH:3]1
broken N3–H4; formed C1–N3, C2–H4
activation energy 295 kJ/mol; ΔE = 31 kJ/mol

C/C(=C/[CH2:1]Cl)[CH:2](N)[CH3:3]>>CC(/C=[CH:1]\Cl)=[CH:2]\N.[CH4:3]
broken C1–H4, C2–C3; formed C3–H4
activation energy 301 kJ/mol; ΔE = 57 kJ/mol

CC[CH:1]1CC[CH2:2]1.O=C(OCBr)[OH:3]>>CC[CH:1](CC[CH3:2])[O:3]C(=O)OCBr
broken C1–C2, O3–H4; formed C1–O3, C2–H4
activation energy 216 kJ/mol; ΔE = -94 kJ/mol